Easiest reactions found, calculated (gas phase, no zero-point energy; from a machine-learned potential)

reaction, barrier, reaction energy (kcal/mol)
C/C(=C\O)NCC#CP>>C=C=C(P)C(O)C(C)=N,29.9 ± 0.6,-13.6 ± 0.6
C/C(=C\O)NCC#CP>>C/C(=C\O)N1C/C1=C\P,81.0 ± 2.1,8.5 ± 0.6